Isomers, calculated energies in kcal/mol (electronic energies, gas phase; best shapes found; from a machine-learned potential, ±0.5 kcal/mol)

C[C@H](C=O)[Si@](C)(CO)OCN  0
C[C@H](C=O)[Si@](C)(CCO)ON  29
CC[Si](C)(CO)CONC=O  64
C[C@H](C=O)[Si@](C)(CO)CON  70

---

CC1(O/C=C\O)CCCO1  0
C=CCC(C)(O)O/C=C\O  9
C/C(=C\CCO)O/C=C\O  18
C=C(CCCO)O/C=C\O  22

---

CN(C)S/C(F)=C1/NC1Cl  0
CN(C)SC#CC(Cl)NF  36
CN(C)SC(=C=CCl)NF  37
CN(C)SC(Cl)=C=CNF  37

---

CC1=CC[SiH2]N1N  0
C/C(=N\N)C1C[SiH2]1  32
C[C@]1(NN)[C@H]2C[Si@H]21  43
C/C(NN)=C1\C[SiH2]1  45
C[C@H]1[C@H]2C[Si@H]2N1N  45